Isomers, calculated energies in kcal/mol (gas phase, electronic energies; best shapes found; ±0.7 kcal/mol)

CC1CNC(=O)NC1(C)C < CC1CNC(O)=NC1(C)C < CC(CN)C(C)(C)N=C=O < C=C(C)C(C)(C)/N=C(\N)O < C=CCNC(O)N=C(C)C
0, 14, 22, 30, 51

C[C@]12CC[C@H](CN1)O2 < C1C[C@@H]2CN[C@H]1CO2 < CCC1CN=CCO1 < COC1CCC=NC1
0, 8, 14, 16